Calculated relative energies of isomers, kcal/mol (electronic energies, gas phase; best shapes found; ±0.6 kcal/mol)

| isomer | energy |
|---|---|
| C=CC(=O)C(C)(C)C(=S)Cl | 0.0 |
| CC(C)=C=CCSC(=O)Cl | 4.7 |
| CC1(C)C2=CCSC1(Cl)O2 | 40.9 |

| isomer | energy |
|---|---|
| N#CC(=O)NCOCl | 0.0 |
| N#CC(=O)NOCCl | 3.4 |
| N#C/C(O)=N\OCCl | 7.0 |